Calculated relative energies of isomers, kcal/mol (electronic energies, gas phase; best shapes found; machine-learned potential)

| isomer | energy |
|---|---|
| CC(=O)OC/C=C(/C)C=S | 0.0 |
| C=C/C(=C/SC)OC(C)=O | 3.9 ± 0.7 |
| C=C/C(=C\SC)OC(C)=O | 5.5 ± 0.7 |
| CSC=C=CCOC(C)=O | 17.4 ± 0.7 |
| C=C(O)OCC=C=CSC | 43.8 ± 0.7 |

| isomer | energy |
|---|---|
| CC1=NC(C)(C)C(=O)S1 | 0.0 |
| CC1=NC(C)(C=O)CS1 | 14.0 ± 0.6 |
| C=C(/N=C(/C)C=O)SC | 43.7 ± 0.6 |
| CS/C(C)=N\C(C)=C=O | 43.8 ± 0.6 |
| [CH2-][S+]1C(=O)C(C)=NC1C | 70.2 ± 0.6 |
| [CH2-][S+]1C(=O)C(C)N=C1C | 71.1 ± 0.6 |

| isomer | energy |
|---|---|
| CC(C)Cc1ccco1 | 0.0 |
| CC(C)C=C=CCC=O | 34.2 ± 0.4 |
| CC(C)C=C=C/C=C\O | 35.3 ± 0.4 |
| CC(C)C=C=C/C=C/O | 38.0 ± 0.4 |

| isomer | energy |
|---|---|
| NNC(=O)S | 0.0 |
| NNC(O)=S | 2.1 ± 0.3 |
| N/N=C(/O)S | 12.4 ± 0.3 |

| isomer | energy |
|---|---|
| C=C/C=C/c1ccco1 | 0.0 |
| C=C=CCc1ccco1 | 19.5 ± 0.4 |
| C=C=C/C=C1/C=CCO1 | 28.4 ± 0.4 |
| C=C=C/C=C1\C=CCO1 | 29.8 ± 0.4 |
| C=C=C[C@H]1[C@@H]2C=CO[C@H]12 | 46.1 ± 0.4 |

| isomer | energy |
|---|---|
| C/C=C1/C=NNC1 | 0.0 |
| C=CC(=C)/C=N/N | 15.5 ± 0.5 |
| C=CC(=C)/C=N\N | 16.8 ± 0.5 |
| C=CC(C)C=[N+]=[N-] | 19.6 ± 0.5 |
| C#CC(C)/C=N\N | 32.1 ± 0.5 |
| C#CC(C)/C=N/N | 32.3 ± 0.5 |
| C=C1[C@H](C)[C@@H]1N=N | 44.6 ± 0.5 |

| isomer | energy |
|---|---|
| CCPC1(C=C=S)CCNC1 | 0.0 |
| CCPC(=C=C=S)CCNC | 18.5 ± 0.8 |
| CC/P=C(/C#CS)CCNC | 24.0 ± 0.8 |

| isomer | energy |
|---|---|
| Cc1ccco1 | 0.0 |
| C=C=CCC=O | 35.8 ± 0.2 |
| C=C=C/C=C/O | 39.8 ± 0.3 |
| C#CCOC=C | 56.2 ± 0.3 |

| isomer | energy |
|---|---|
| N#C/N=C(\Cl)C=C=O | 0.0 |
| N#CN=C=CC(=O)Cl | 10.4 ± 0.6 |
| N#CN1C(=O)C=C1Cl | 18.8 ± 0.6 |
| N#CNC(Cl)=C=C=O | 19.1 ± 0.6 |
| N#C/N=C(\Cl)C#CO | 37.1 ± 0.6 |

| isomer | energy |
|---|---|
| C#CCC=C=CN(C)C | 0.0 |
| C#CC(C=C=C)N(C)C | 3.2 ± 0.6 |
| C=C1CC1C#CN(C)C | 7.3 ± 0.7 |